Hydrogen shift, carried by another molecule, calculated (electronic energies, gas phase; reactants and products apart; closed-shell steps only; ±0.7 kcal/mol)

reaction energy in kcal/mol
C#[N+][O-].C=C=CC(=O)O>>C=C=CC(=O)O.[C-]#[N+]O  15
C=C=C.CN(C)C>>C#CC.CN(C)C  -1
C1=CCC=C1.C=C=CC(F)(F)F>>C1=CCC=C1.CC#CC(F)(F)F  2
C=C=CNC(C)=O.CN(C)C>>C=C/C=N/C(C)=O.CN(C)C  -10